Lowest calculated barriers found (gas phase, no zero-point energy; reactants and products apart; closed-shell steps only)

# CCSC1(C)NNCS1
1. CC1=NNCS1.CCS; barrier 192 ± 3 kJ/mol, ΔE 40 ± 3 kJ/mol
2. C=NNC(C)(S)SCC; barrier 205 ± 3 kJ/mol, ΔE 59 ± 3 kJ/mol
3. CCC1(C)NNCSS1; barrier 256 ± 3 kJ/mol, ΔE -3 ± 3 kJ/mol
# C=C1CNCC(N)N1
1. CC(=N)CNCC=N; barrier 197 ± 2 kJ/mol, ΔE 36 ± 2 kJ/mol
2. C=C1CNCC=N1.N; barrier 233 ± 2 kJ/mol, ΔE 60 ± 2 kJ/mol
3. C=C(N)CNCC=N; barrier 258 ± 2 kJ/mol, ΔE 51 ± 2 kJ/mol
4. CC(=N)CN/C=C/N; barrier 266 ± 2 kJ/mol, ΔE 43 ± 2 kJ/mol
5. C[C@]12CN1C[C@H](N)N2; barrier 299 ± 2 kJ/mol, ΔE 53 ± 2 kJ/mol
# CCNC(C)OCC
1. C=C.CCOC(C)N; barrier 301 ± 2 kJ/mol, ΔE 82 ± 2 kJ/mol
2. C=C.CCNC(C)O; barrier 314 ± 2 kJ/mol, ΔE 75 ± 2 kJ/mol
3. C.C=NC(C)OCC; barrier 373 ± 9 kJ/mol, ΔE 76 ± 2 kJ/mol
4. CCNCCOCC; barrier 505 ± 2 kJ/mol, ΔE 27 ± 2 kJ/mol
# FC1=C2CCN(C2)S1
1. FC(=S)C12CCN1C2; barrier 92 ± 9 kJ/mol, ΔE -97 ± 2 kJ/mol
2. C=NCC(=C)C(F)=S; barrier 104 ± 2 kJ/mol, ΔE -157 ± 2 kJ/mol
# C#C[C@]1(O)CSC[C@H]1F
1. C#CC1=CSCC1F.O; barrier 296 ± 3 kJ/mol, ΔE 27 ± 3 kJ/mol
2. C#CC(=O)C(F)C[SH+][CH2-]; barrier 317 ± 3 kJ/mol, ΔE 288 ± 3 kJ/mol
3. C=C1O[C@]12CSC[C@H]2F; barrier 328 ± 3 kJ/mol, ΔE 16 ± 3 kJ/mol
4. C#C.O=C1CSCC1F; barrier 359 ± 3 kJ/mol, ΔE 70 ± 3 kJ/mol
5. OC1=C[C@@]12CSC[C@H]2F; barrier 359 ± 9 kJ/mol, ΔE 64 ± 3 kJ/mol
6. C#C.OC1=C(F)CSC1; barrier 406 ± 3 kJ/mol, ΔE 116 ± 3 kJ/mol
# C1NCSN1.OCC1(S)C=C1
1. OCC1(S)[CH-]C1[NH+]1CNCS1; barrier 91 ± 3 kJ/mol, ΔE 81 ± 3 kJ/mol
# C1=C[C@H]2S[C@H]2N1.CPC(C)=C=O
1. CP[C@@H](C)C(=O)S[C@@H]1C=CN=C1; barrier 125 ± 4 kJ/mol, ΔE -124 ± 4 kJ/mol
2. C=C(PC)C(=O)[C@H]1C[C@H]2S[C@H]2N1; barrier 156 ± 4 kJ/mol, ΔE -90 ± 4 kJ/mol
# COC(C)(N)C(=C=O)OS
1. COC(C)(N)/C(C=O)=[O+]/[S-]; barrier 117 ± 3 kJ/mol, ΔE 52 ± 3 kJ/mol
2. C/C(N)=C(\C=O)OS.C=O; barrier 169 ± 3 kJ/mol, ΔE -22 ± 3 kJ/mol
3. C[C@]1(N)OC[C@@]1(C=O)OS; barrier 188 ± 3 kJ/mol, ΔE -57 ± 3 kJ/mol
4. CC(=N)C(=C=O)OS.CO; barrier 204 ± 3 kJ/mol, ΔE 41 ± 3 kJ/mol
5. COC(C)=N.O=C=COS; barrier 243 ± 3 kJ/mol, ΔE 45 ± 3 kJ/mol
6. COC1(C)NC(O)=C1OS; barrier 249 ± 3 kJ/mol, ΔE 28 ± 3 kJ/mol
7. CO[C@]1(C)NC(=O)[C@@H]1OS; barrier 255 ± 3 kJ/mol, ΔE -93 ± 3 kJ/mol